Lowest calculated barriers found (gas phase, electronic energies; products apart, ions in contact; closed-shell steps only)

CN1[C@@H](O)O[C@]1(N)Br

| product | barrier (kJ/mol) | reaction energy (kJ/mol) | kind |
|---|---|---|---|
| C/N=C(/N)Br.O=CO | 149 ± 2 | -37 ± 2 | retro-[2+2] cycloaddition |
| C/N=C/O.NC(=O)Br | 170 ± 2 | -46 ± 2 | retro-[2+2] cycloaddition |


CC(=O)C1=NOCOC1

| product | barrier (kJ/mol) | reaction energy (kJ/mol) | kind |
|---|---|---|---|
| C=C(N=O)C(C)=O.C=O | 209 ± 3 | +179 ± 9 | retro-[4+2] cycloaddition |
| CC(=O)C(=N)COC=O | 305 ± 3 | -172 ± 3 |  |
| CO/C=C(\N=O)C(C)=O | 412 ± 3 | +115 ± 3 |  |


COCC(F)C=[N+](C)C

| product | barrier (kJ/mol) | reaction energy (kJ/mol) | kind |
|---|---|---|---|
| C/[O+]=C/C(F)CN(C)C | 218 ± 3 | +153 ± 3 | [1,3] hydrogen shift |
| C.C=[N+]=CC(F)COC | 430 ± 3 | +162 ± 3 | loss of methane |